Computed reactions and their energies (electronic energies, gas phase; products apart; closed-shell steps only)

Start: C1=C(C2=CN2)C1
1. C=CC#CC=N; ΔE = -3.16 ± 0.02 eV
2. C1=NC1=C1CC1; ΔE = -1.40 ± 0.03 eV
Start: C=C(N)C(NC)[SiH](C)C
1. C/C(N)=C/[SiH](C)C.C=N; ΔE = 0.54 ± 0.03 eV
2. CNC(C(C)=N)[SiH](C)C; ΔE = -0.11 ± 0.03 eV
3. CN1[C@H]([SiH](C)C)[C@]1(C)N; ΔE = 0.50 ± 0.03 eV
4. C=C=N.C[NH2+][CH-][SiH](C)C; ΔE = 3.67 ± 0.03 eV
Start: CCCC=C=CO
1. CCC/C=C\C=O; ΔE = -1.01 ± 0.01 eV
2. C#C/C=C\CC.O; ΔE = 0.43 ± 0.01 eV
3. C#CC=O.CCC; ΔE = 0.80 ± 0.01 eV
Start: C#CC1=CCCC1OC
1. C#CC1=CCC=C1.CO; ΔE = 0.57 ± 0.02 eV
2. C=C=C1[C@H]2CC[C@@H]1OC2; ΔE = -0.35 ± 0.02 eV
3. C=C=C1[C@H](OC)[C@@H]2C[C@H]12; ΔE = 1.31 ± 0.02 eV
Start: C=CON(C)C(=C)CCl
1. C/N=C(/CCl)CCC=O; ΔE = -2.20 ± 0.03 eV
2. C=C(CCl)N(C)CC=O; ΔE = -1.80 ± 0.03 eV
3. C/N=C(/C)CCl.C=C=O; ΔE = -1.28 ± 0.03 eV
4. C=NC(=C)CCl.CC=O; ΔE = -1.23 ± 0.03 eV
5. CN1CC1(CCl)CC=O; ΔE = -1.52 ± 0.03 eV
6. CC1C/C(=C\Cl)N(C)O1; ΔE = -0.88 ± 0.03 eV
Start: S=CCC1(Cl)N=CS1
1. S=CC/C(Cl)=N\C=S; ΔE = -0.17 ± 0.02 eV
2. C=CSC1N=C(Cl)S1; ΔE = 0.01 ± 0.02 eV
3. Cl[C@]12C=CS[C@H](N1)S2; ΔE = -0.37 ± 0.03 eV
4. C#N.S=CCC(=S)Cl; ΔE = 0.23 ± 0.02 eV
Start: C=C(C(=O)CC)C(C)C
1. CCC1=C(C(C)C)CO1; ΔE = 1.17 ± 0.02 eV
2. CC(C)C1(C)CCC1=O; ΔE = 0.16 ± 0.02 eV
3. C=C.CC(=C=O)C(C)C; ΔE = 1.46 ± 0.02 eV
4. C=C(/C(O)=C/C)C(C)C; ΔE = 0.48 ± 0.02 eV
Start: ClC1(Br)C=CCOC1
1. Br.ClC1=CC=COC1; ΔE = 0.53 ± 0.03 eV
2. Br.ClC1=COCC=C1; ΔE = 0.66 ± 0.03 eV
3. BrC1=CC=COC1.Cl; ΔE = 0.47 ± 0.02 eV
4. BrC1=COCC=C1.Cl; ΔE = 0.58 ± 0.02 eV
5. C=CCC(Cl)(Br)C=O; ΔE = 0.13 ± 0.02 eV